Calculated reactions (gas phase, electronic energies; machine-learned potential)

{"reactant": "C#C/C(S)=C1\\CCNC1", "reactions_kcal_mol": [{"product": "C=C=C(S)C1=CCNC1", "barrier": 48.0, "error": 0.6, "type": "[1,5] hydrogen shift"}, {"product": "C=C1S/C1=C1/CCNC1", "barrier": 59.5, "error": 2.1}, {"product": "C=C=C(S)C1=CNCC1", "barrier": 73.9, "error": 0.6, "type": "[1,5] hydrogen shift"}, {"product": "S[C@H]1C2=C[C@H]3C[C@]21CN3", "barrier": 134.7, "error": 0.7}]}